Calculated reaction energies (gas phase, no zero-point energy; relative to separate molecules; ±0.5 kcal/mol)

reactant: CC#CC1=C2C=C2[C:2](=O)[O:1]1
product: CC#CC(C1=CC1=[C:2]=O)=[O:1]
bonds: broken O1-C2
reaction energy: -4.6 kcal/mol

reactant: CC#CC1=[C:3]2[C:1](=[CH:2]2)C(=O)O1
product: CC#CC1=[C:3]=[C:2]=[CH:1]C(=O)O1
bonds: broken C1-C3, C2-H4; formed C1-H4
reaction energy: -16.4 kcal/mol


reactant: C[PH:2]C(F)=[CH2:1].ClC(Cl)C[CH:4]=[CH2:3]
product: C/[P:2]=C(/F)[CH2:1][CH:4](CC(Cl)Cl)[CH3:3]
bonds: broken P2-H5; formed C1-C4, H5-C3
reaction energy: -25.6 kcal/mol

reactant: C[PH:2]C(F)=[CH2:1].ClC(Cl)C[CH:4]=[CH2:3]
product: C/[P:2]=C(\F)[CH2:1][CH:4](CC(Cl)Cl)[CH3:3]
bonds: broken P2-H5; formed C1-C4, H5-C3
reaction energy: -26.3 kcal/mol

reactant: CP[C:2](F)=[CH2:1].ClC(Cl)[CH2:4]C=[CH2:3]
product: CP[C:2](F)([CH3:1])[CH2:3]/C=[CH:4]/C(Cl)Cl
bonds: broken C4-H5; formed C1-H5, C2-C3
reaction energy: -25.6 kcal/mol

reactant: CP[C:2](F)=[CH2:1].ClC(Cl)[CH2:4]C=[CH2:3]
product: CP[CH:2](F)[CH2:1][CH2:3]/C=[CH:4]/C(Cl)Cl
bonds: broken C4-H5; formed C1-C3, C2-H5
reaction energy: -22.7 kcal/mol

reactant: CP[C:2](F)=[CH2:1].ClC(Cl)[CH2:4]C=[CH2:3]
product: CP[CH:2](F)[CH2:1][CH2:3]/C=[CH:4]\C(Cl)Cl
bonds: broken C4-H5; formed C1-C3, C2-H5
reaction energy: -20.5 kcal/mol

reactant: CP[C:2](F)=[CH2:1].ClC(Cl)[CH2:4]C=[CH2:3]
product: CP[C:2](F)([CH3:1])[CH2:3]/C=[CH:4]\C(Cl)Cl
bonds: broken C4-H5; formed C1-H5, C2-C3
reaction energy: -25.1 kcal/mol


reactant: CC[C:1]1=[C:2]2C=[P:3]12Cl
product: CC[C:1]#[C:2]/C=[P:3]/Cl
bonds: broken C1-P3, C2-P3
reaction energy: -34.8 kcal/mol

reactant: CC[C:1]1=[C:2]2C=[P:3]12Cl
product: CC[C:1]#[C:2]/C=[P:3]\Cl
bonds: broken C1-P3, C2-P3
reaction energy: -35.9 kcal/mol

reactant: CCC1=[C:1]2[CH:2]=[P:3]12Cl
product: CC/C([C:1]#[CH:2])=[P:3]\Cl
bonds: broken C1-P3, C2-P3
reaction energy: -33.1 kcal/mol

reactant: CCC1=[C:1]2[CH:2]=[P:3]12Cl
product: CC/C([C:1]#[CH:2])=[P:3]/Cl
bonds: broken C1-P3, C2-P3
reaction energy: -33.4 kcal/mol

reactant: C[CH2:1][C:2]1=C2C=[P:3]21Cl
product: C/[CH:1]=[CH:2]/C1=[P:3](Cl)=C1
bonds: broken C1-H4, C2-P3; formed C2-H4
reaction energy: -41.5 kcal/mol


reactant: CS/C=C(\[O-:1])[CH3:2]
product: CS/C=C(\[OH:1])[CH2-:2]
bonds: broken C2-H3; formed O1-H3
reaction energy: +30.2 kcal/mol

reactant: C/C(=[CH:1]/[S:3]C)[O-:2]
product: CC(=[CH-:1])[O:2][S:3]C
bonds: broken C1-S3; formed O2-S3
reaction energy: +67.0 kcal/mol

reactant: CS/[CH:1]=C(/C)[O-:2]
product: CS/[C-:1]=C(/C)[OH:2]
bonds: broken C1-H3; formed O2-H3
reaction energy: +36.2 kcal/mol